COCc1ccc(C#N)cc1 with 5 partners: lowest computed barriers found (gas phase, electronic energies; relative to separate molecules; closed-shell steps only; ±4 kJ/mol)

| partner | products | barrier (kJ/mol) | reaction energy (kJ/mol) |
|---|---|---|---|
| hydrogen chloride | COCc1ccc(C(=N)Cl)cc1 | 145 | -17 |
| borane | BC1C=C(C#N)CC=C1COC | 152 | -9 |
| nitrone | CN(O)CCOCc1ccc(C#N)cc1 | 190 | -93 |
| methylamine | CNC(=N)c1ccc(COC)cc1 | 209 | -63 |
| ammonia | COCc1ccc(C(=N)N)cc1 | 231 | -41 |